Loss of formic acid: 6 computed examples (gas phase, no zero-point energy; products apart; closed-shell steps only; ±0.6 kcal/mol)

reaction energy, barrier in kcal/mol
C=C=C(COCO)C(C)O>>C=CC(=C)C(C)O.O=CO  -22.4  45.5
CSC(C)(OC=O)C(C)=O>>C=C(SC)C(C)=O.O=CO  13.8  42.1
C[C@H](N)[C@@](C)(C#N)OC=O>>C=C(C#N)C(C)N.O=CO  10.9  66.9
OC(O)C(=C=CS)CS>>O=CO.SCC#CCS  3.7  41.1
C=C1C=CC(OC=O)CC1>>C=C1C=CC=CC1.O=CO  14.4  48.8
C=CCC(C)(Br)OC=O>>C=CCC(=C)Br.O=CO  16.1  51.7